Easiest reactions found, calculated (electronic energies, gas phase; reactants and products apart; closed-shell steps only; machine-learned potential)

# CC(O)N=C=O.N#CNN=C=O

| product | reaction energy (kJ/mol) | barrier (kJ/mol) |
|---|---|---|
| C/C(O)=N/C(=O)C(=N)NN=C=O | -155 ± 4 | 145 ± 4 |
| CC(O)N=C=O.N=C=NN=C=O | 4 ± 4 | 156 ± 4 |

# C1CC12OP2.C=CSCCC

| product | reaction energy (kJ/mol) | barrier (kJ/mol) |
|---|---|---|
| CCCSC(C)P1OC12CC2 | -135 ± 3 | 99 ± 3 |

# C=C(C)O/C=C\Cl

| product | reaction energy (kJ/mol) | barrier (kJ/mol) |
|---|---|---|
| C#CC.O=CCCl | 98 ± 2 | 259 ± 2 |
| C=C=C.O=CCCl | 104 ± 2 | 269 ± 2 |
| CC(=O)C/C=C\Cl | -85 ± 2 | 269 ± 2 |
| C=C(C)C(Cl)C=O | -59 ± 2 | 326 ± 2 |
| C=C=C.O/C=C\Cl | 121 ± 2 | 337 ± 2 |

# C[C@]12CCOO[C@H]1C(=O)OC2

| product | reaction energy (kJ/mol) | barrier (kJ/mol) |
|---|---|---|
| C[C@@]1(CC=O)COC(=O)[C@@H]1O | -234 ± 2 | 174 ± 9 |
| C=C1CCOO/C=C(/O)OC1 | 192 ± 2 | 350 ± 2 |